Isomers, calculated energies in kJ/mol (gas phase, electronic energies; best shapes found; from a machine-learned potential, ±3 kJ/mol)

CC1CSCC(Cl)=C1F < C=C1[C@H](C)CS[C@@]1(F)Cl < C=C(Cl)[C@]1(F)SC[C@H]1C < C=CCS/C(F)=C(/C)Cl
0, 15, 64, 96

---

CC1=CCN(C)C1F < C=C[C@H](C)[C@@H](F)N=C < C=C[C@]1(C)[C@H](F)N1C < CC1=CC[NH+](C)[C-]1F
0, 56, 128, 218